Computed reactions and their energies (electronic energies, gas phase; products apart; closed-shell steps only; from a machine-learned potential, ±0.6 kcal/mol)

C/N=C(\C=O)CCO

| product | reaction energy (kcal/mol) | kind |
|---|---|---|
| C=C(C=O)NC.C=O | 14.5 | loss of formaldehyde |
| C=N/C(=C\O)CCO | 7.5 | [1,5] hydrogen shift |
| C/N=C1/CCOC1O | -6.9 |  |
| C=C/C(C=O)=N/C.O | 14.4 | loss of water |
| C=[NH+]/C(=C\[O-])CCO | 12.2 | [1,2] hydrogen shift |
| CN/C(C=O)=C/CO | -1.7 | [1,3] hydrogen shift |

CN1COBC(=O)O1

| product | reaction energy (kcal/mol) | kind |
|---|---|---|
| CN1COBO1.[C-]#[O+] | -20.2 | loss of carbon monoxide |
| C=NCOBC(=O)O | -27.2 |  |
| C/N=C/OBC(=O)O | -33.8 |  |
| C/N=C\OBC(=O)O | -32.2 |  |
| CNC1OBC(=O)O1 | -39.7 |  |

CC1CCNC(C)(C)O1

| product | reaction energy (kcal/mol) | kind |
|---|---|---|
| CC(C)=NCCC(C)O | 7.9 |  |
| C=CCCNC(C)(C)O | 16.4 |  |
| C.CC1=NCCC(C)O1 | 6.7 | loss of methane |
| C=NC(C)(C)OC(C)C | 19.5 |  |
| C=COC(C)(C)NCC | 21.7 |  |

C=CO[C@]1(C)[C@@H](O)NN1CO

| product | reaction energy (kcal/mol) | kind |
|---|---|---|
| C=COC(C)(C=O)N(N)CO | -4.3 |  |
| C=COC(C)N(CO)NC=O | -23.7 |  |

C#CO[C@@]1(Cl)[C@H]2C=N[C@H]21

| product | reaction energy (kcal/mol) | kind |
|---|---|---|
| C#COC1(Cl)C=CN=C1 | -42.8 | ring opening |
| O=C=CC1N=CC=C1Cl | -91.8 |  |
| C#CO/C(Cl)=C1/C=NC1 | -18.4 |  |

BOC(CC(N)=O)=C(C)C

| product | reaction energy (kcal/mol) | kind |
|---|---|---|
| BOC(CC(=N)O)=C(C)C | 11.4 | [1,3] hydrogen shift |